[R]C1CC1C=C: calculated barriers for 5 substituents R (gas phase, no zero-point energy; closed-shell steps only; lowest routes found)

R = tert-butyl: C=C[C@@H]1C[C@@H]1C(C)(C)C → C=C=CC(C)C(C)(C)C

| R | barrier (kcal/mol) | reaction energy (kcal/mol) |
|---|---|---|
| tert-butyl | 61.7 ± 0.4 | 3.0 ± 0.4 |
| cyclobutyl | 63.9 ± 2.0 | 3.7 ± 0.4 |
| H | 65.0 ± 2.0 | 4.4 ± 0.2 |
| dimethylamino | 66.0 ± 2.1 | 6.6 ± 0.6 |
| phenyl | 66.2 ± 0.5 | 5.0 ± 0.4 |